Computed reactant, transition state and product (gas phase, no zero-point energy; from a machine-learned potential, ±0.6 kcal/mol)

C=C1CN[C@]2(Cl)C[C@]12F → C=C1CNC(CCl)=C1F

Reactant (Å):
C -0.09 -1.94 -1.14
C -0.13 -0.76 -0.53
C -1.30 0.18 -0.38
N -1.11 0.93 0.88
C 0.31 0.87 1.15
Cl 0.75 1.08 2.81
C 1.23 1.32 0.06
C 0.97 -0.15 0.25
F 2.00 -0.94 0.64
H 0.82 -2.52 -1.17
H -0.97 -2.35 -1.61
H -1.32 0.89 -1.21
H -2.25 -0.34 -0.37
H -1.57 0.42 1.63
H 0.83 1.84 -0.80
H 2.20 1.64 0.41

Transition state (Å), 35.7 kcal/mol above it:
C -0.17 -2.20 -1.25
C -0.21 -1.02 -0.58
C -1.41 -0.17 -0.26
N -0.82 1.12 0.15
C 0.47 0.89 0.63
Cl 0.30 0.42 2.66
C 1.43 1.96 0.63
C 0.87 -0.36 0.02
F 2.11 -0.82 0.07
H 0.76 -2.73 -1.38
H -1.08 -2.64 -1.64
H -2.07 -0.03 -1.11
H -1.97 -0.63 0.56
H -1.39 1.65 0.79
H 1.10 2.97 0.47
H 2.46 1.75 0.87

Product (Å), at -18.1 kcal/mol:
C -0.20 -2.17 -1.49
C -0.25 -1.07 -0.72
C -1.45 -0.24 -0.34
N -0.90 0.99 0.26
C 0.47 0.75 0.48
Cl 0.71 1.99 2.87
C 1.30 1.75 1.19
C 0.86 -0.40 -0.09
F 2.12 -0.83 -0.18
H 0.74 -2.66 -1.68
H -1.10 -2.59 -1.93
H -2.07 0.00 -1.20
H -2.07 -0.78 0.39
H -1.38 1.28 1.10
H 1.25 2.72 0.71
H 2.33 1.41 1.25

Changing bonds at start, saddle and product (Å; atoms numbered as listed): C5-Cl6 1.73, 2.09, 2.70; C7-C8 1.51, 2.46, 2.53; Cl6-C7 2.80, 2.79, 1.80


NN[C@H]1C[C@@H]1OC(=O)S → NN[C@H]1C[C@@H]1OC(O)=S ([1,3] hydrogen shift)

Reactant (Å):
N 0.85 -0.51 3.13
N 1.32 -0.15 1.83
C 0.46 -0.59 0.77
C -0.94 -0.02 0.60
C 0.17 0.33 -0.34
O 0.18 -0.26 -1.63
C -0.46 0.46 -2.57
O -0.96 1.53 -2.41
S -0.41 -0.46 -4.08
H 1.21 -1.44 3.33
H -0.16 -0.57 3.13
H 1.41 0.86 1.83
H 0.58 -1.63 0.50
H -1.27 0.76 1.26
H -1.70 -0.68 0.22
H 0.57 1.34 -0.33
H -1.06 0.49 -4.75

Transition state (Å), 35.1 kcal/mol above it:
N 0.76 -0.34 3.15
N 1.26 -0.04 1.84
C 0.46 -0.58 0.79
C -0.94 -0.06 0.49
C 0.21 0.24 -0.42
O 0.28 -0.47 -1.65
C -0.30 0.11 -2.66
O -0.85 1.26 -2.59
S -0.42 -0.53 -4.23
H 1.15 -1.23 3.42
H -0.25 -0.43 3.12
H 1.31 0.97 1.77
H 0.60 -1.63 0.61
H -1.32 0.77 1.07
H -1.68 -0.77 0.14
H 0.59 1.25 -0.48
H -1.05 0.95 -3.86

Product (Å), at 8.9 kcal/mol:
N 0.74 -0.32 3.12
N 1.24 -0.02 1.81
C 0.45 -0.58 0.76
C -0.94 -0.06 0.44
C 0.22 0.22 -0.46
O 0.32 -0.51 -1.67
C -0.27 -0.02 -2.75
O -0.81 1.18 -2.54
S -0.30 -0.81 -4.18
H 1.13 -1.21 3.39
H -0.27 -0.43 3.09
H 1.27 0.99 1.74
H 0.60 -1.63 0.60
H -1.33 0.77 1.00
H -1.67 -0.78 0.09
H 0.60 1.23 -0.53
H -1.20 1.44 -3.39

Changing bonds at start, saddle and product (Å; atoms numbered as listed): S9-H17 1.34, 1.65, 2.55; O8-H17 2.57, 1.32, 0.97


C/N=C(/N)NCO → CNC(=N)NCO ([1,3] hydrogen shift)

Reactant (Å):
C -1.81 0.49 0.24
N -0.64 1.23 0.66
C 0.50 0.92 0.19
N 1.57 1.80 0.33
N 0.83 -0.21 -0.55
C 0.44 -1.54 -0.17
O -0.27 -2.23 -1.18
H -2.67 1.16 0.26
H -1.72 0.10 -0.78
H -2.04 -0.34 0.91
H 2.42 1.38 0.66
H 1.30 2.61 0.87
H 1.70 -0.13 -1.06
H -0.14 -1.46 0.74
H 1.31 -2.15 0.02
H -1.07 -1.73 -1.37

Transition state (Å), 41.5 kcal/mol above it:
C -1.72 0.62 0.28
N -0.44 1.14 0.69
C 0.73 0.79 0.14
N 1.48 1.90 0.16
N 1.10 -0.41 -0.36
C 0.42 -1.65 -0.10
O -0.29 -2.16 -1.20
H -2.47 1.40 0.42
H -1.75 0.35 -0.78
H -2.04 -0.24 0.87
H 2.47 1.81 0.34
H 0.32 2.25 0.73
H 1.94 -0.43 -0.92
H -0.22 -1.49 0.77
H 1.16 -2.42 0.14
H -0.99 -1.54 -1.41

Product (Å), at -0.2 kcal/mol:
C -1.63 0.87 -0.06
N -0.41 1.15 0.68
C 0.81 0.84 0.10
N 1.73 1.73 0.08
N 0.89 -0.44 -0.43
C 0.38 -1.59 0.27
O -0.23 -2.50 -0.62
H -2.45 1.39 0.42
H -1.58 1.20 -1.10
H -1.87 -0.19 -0.04
H 2.61 1.34 -0.24
H -0.36 2.11 1.01
H 1.77 -0.60 -0.91
H -0.31 -1.24 1.03
H 1.17 -2.16 0.75
H -0.82 -2.00 -1.19

Bond lengths, start to saddle to product (Å; atoms in order): N4-H12 1.01, 1.34, 2.32; N2-H12 2.39, 1.34, 1.01